Isomers by computed energy, kJ/mol (electronic energies, gas phase; best shapes found; ±3 kJ/mol)

isomer,energy
C/N=C(\F)C=C=C=O,0
C/N=C(\F)C#CC=O,26
C/N=C(\F)C1=CC1=O,47
CNC(F)=C=C=C=O,96
C=[NH+]/C(F)=C/C#C[O-],107
C=[NH+]C(F)=C=C=C[O-],147